Easiest reactions found, calculated (electronic energies, gas phase; products apart; machine-learned potential)

**CC[C@](C)(C(C)C)[C@@H](O)F**
1. CCC(C)(C=O)C(C)C.F; barrier 179 ± 3 kJ/mol, ΔE 37 ± 3 kJ/mol  (loss of hydrogen fluoride)
2. CCC(C)C(C)C.O=CF; barrier 374 ± 3 kJ/mol, ΔE 34 ± 3 kJ/mol
3. CC[C@@](O)(C(C)C)[C@H](C)F; barrier 450 ± 3 kJ/mol, ΔE 17 ± 3 kJ/mol
4. C=CC.CC[C@@H](C)[C@@H](O)F; barrier 458 ± 3 kJ/mol, ΔE 90 ± 3 kJ/mol  (loss of propene)
5. CC[C@@](C)(O)[C@@H](F)C(C)C; barrier 460 ± 3 kJ/mol, ΔE 13 ± 3 kJ/mol


**CCC([SiH3])/C(CS)=N/O**
1. C=S.CCC([SiH3])C#N.O; barrier 194 ± 9 kJ/mol, ΔE -6 ± 3 kJ/mol
2. CCC([SiH3])/C(CS)=[NH+]/[O-]; barrier 230 ± 3 kJ/mol, ΔE 44 ± 3 kJ/mol  ([1,2] hydrogen shift)
3. C=C(N=O)C([SiH3])CC.S; barrier 233 ± 3 kJ/mol, ΔE 146 ± 3 kJ/mol  (loss of hydrogen sulfide)
4. CCC([SiH3])C#[N+][O-].CS; barrier 322 ± 3 kJ/mol, ΔE 139 ± 3 kJ/mol  (loss of methanethiol)